Calculated reactions and barriers (gas phase, electronic energies; reactants and products apart; closed-shell steps only)

reactant: C#CC(OC)=[CH2:1].C1=[N:2][S:3]1
product: C#C/C(=[O+]\C)[CH2:1]/[N:2]=C/[S-:3]
bonds: broken N2–S3; formed C1–N2
barrier: 9 ± 1 kcal/mol
reaction energy: -2 ± 2 kcal/mol

reactant: COC(C#[CH:1])=[CH2:2].S1[CH:3]=[N:4]1
product: COC1=C=[CH:1][N:4]2S[CH:3]2[CH2:2]1
bonds: formed C1–N4, C2–C3
barrier: 21 ± 1 kcal/mol
reaction energy: -29 ± 1 kcal/mol

reactant: COC(C#[CH:1])=[CH2:2].S1[CH:3]=[N:4]1
product: COC1=C=[CH:1][CH:3]2S[N:4]2[CH2:2]1
bonds: formed C1–C3, C2–N4
barrier: 22 ± 1 kcal/mol
reaction energy: -23 ± 1 kcal/mol

* * *

reactant: C/C(=C/[SiH3:2])OC#[C:1]C
product: CC1=C[SiH2:2][CH:1](C)[C]O1
bonds: broken Si2–H3; formed C1–Si2, C1–H3
barrier: 43 ± 1 kcal/mol
reaction energy: 2 ± 1 kcal/mol

reactant: C[C:1]#C[O:2]/[C:3](=C\[SiH3])[CH3:4]
product: C[CH:1]=C=[O:2].[SiH3]C=[C:3]=[CH2:4]
bonds: broken O2–C3, C4–H5; formed C1–H5
barrier: 46 ± 1 kcal/mol
reaction energy: 1 ± 1 kcal/mol

reactant: C/C(=C/[SiH3:3])O[C:2]#[C:1]C
product: CC1=C[SiH2:3]/[C:2](=[CH:1]/C)O1
bonds: broken Si3–H4; formed C1–H4, C2–Si3
barrier: 54 ± 1 kcal/mol
reaction energy: -50 ± 1 kcal/mol

reactant: CC#[C:1][O:2]/C(C)=C\[SiH3:3]
product: CC#[CH:1].CC(C=[SiH2:3])=[O:2]
bonds: broken C1–O2, Si3–H4; formed C1–H4
barrier: 55 ± 1 kcal/mol
reaction energy: 12 ± 1 kcal/mol

* * *

reactant: CCC1S[NH:4][CH2:3][O:2]C1=[CH2:1]
product: CCC(S[N:4]=[CH2:3])C([CH3:1])=[O:2]
bonds: broken O2–C3, N4–H5; formed C1–H5
barrier: 41 ± 1 kcal/mol
reaction energy: -4 ± 1 kcal/mol

reactant: CCC1SN[CH2:3][O:2]C1=[CH2:1]
product: CCC1SN[CH2:3][CH2:1]C1=[O:2]
bonds: broken O2–C3; formed C1–C3
barrier: 51 ± 1 kcal/mol
reaction energy: -15 ± 1 kcal/mol

reactant: C=C1C(CC)S[NH:3][CH2:2][O:1]1
product: C=C(C(CC)S[N:3]=[CH2:2])[OH:1]
bonds: broken O1–C2, N3–H4; formed O1–H4
barrier: 55 ± 1 kcal/mol
reaction energy: 7 ± 1 kcal/mol

reactant: C=C1O[CH2:1][NH:2][S:3]C1CC
product: C=C(O[CH:1]=[NH:2])C(CC)[SH:3]
bonds: broken C1–H4, N2–S3, N2–H5; formed N2–H4, S3–H5
barrier: 88 ± 1 kcal/mol
reaction energy: -1 ± 1 kcal/mol

* * *

reactant: O[C:4]1=C[CH:3]([CH2:2][CH3:1])SCC1
product: O[CH:4]1C=[CH:3]SCC1.[CH2:1]=[CH2:2]
bonds: broken C1–H5, C2–C3; formed C4–H5
barrier: 66 ± 1 kcal/mol
reaction energy: 29 ± 1 kcal/mol

reactant: CC[CH:1]1C=[C:2](O)C[CH2:3][S:4]1
product: CC/[CH:1]=C/[CH:2](O)C[CH:3]=[S:4]
bonds: broken C1–S4, C3–H5; formed C2–H5
barrier: 68 ± 1 kcal/mol
reaction energy: 23 ± 1 kcal/mol

reactant: CCC1C=C(O)[CH2:1][CH2:2][S:3]1
product: CCC(/C=C(/O)[CH:1]=[CH2:2])[SH:3]
bonds: broken C1–H4, C2–S3; formed S3–H4
barrier: 77 ± 1 kcal/mol
reaction energy: 18 ± 1 kcal/mol

reactant: CCC1C=[C:1]([OH:2])[CH2:3]CS1
product: CCC1C=[C:1]=[CH:3]CS1.[OH2:2]
bonds: broken C1–O2, C3–H4; formed O2–H4
barrier: 88 ± 1 kcal/mol
reaction energy: 51 ± 1 kcal/mol

reactant: CCC1C=[C:1]([OH:2])[CH2:3]CS1
product: CCC(C=[C:1]=[O:2])SC[CH3:3]
bonds: broken C1–C3, O2–H4; formed C3–H4
barrier: 93 ± 1 kcal/mol
reaction energy: 16 ± 1 kcal/mol